Calculated reactions, lowest barriers found (gas phase, no zero-point energy; reactants and products apart; closed-shell steps only)

COCc1ccccc1.O=[O+][O-]
- COC[C@]12C=CC=C[C@H]1OOO2: barrier 12 ± 1 kcal/mol, ΔE = -24 ± 1 kcal/mol
- COCC1=CC=C[C@H]2OOO[C@@H]12: barrier 12 ± 1 kcal/mol, ΔE = -23 ± 1 kcal/mol
- COCC1=C[C@H]2OOO[C@H]2C=C1: barrier 13 ± 1 kcal/mol, ΔE = -22 ± 1 kcal/mol
- COC(OOO)c1ccccc1: barrier 14 ± 2 kcal/mol, ΔE = -50 ± 1 kcal/mol
- COCc1ccccc1OOO: barrier 32 ± 2 kcal/mol, ΔE = -48 ± 1 kcal/mol
- COCc1cccc(OOO)c1: barrier 33 ± 2 kcal/mol, ΔE = -44 ± 1 kcal/mol
- COCc1ccc(OOO)cc1: barrier 33 ± 2 kcal/mol, ΔE = -45 ± 1 kcal/mol
COCc1ccc(C)cc1.O=[O+][O-]
- COC(OOO)c1ccc(C)cc1: barrier 13 ± 2 kcal/mol, ΔE = -52 ± 1 kcal/mol
- COCc1ccc(C)c(OOO)c1: barrier 32 ± 2 kcal/mol, ΔE = -45 ± 1 kcal/mol
COCCC#N.O=[O+][O-]
- COCCC1=NOOO1: barrier 19 ± 1 kcal/mol, ΔE = -19 ± 1 kcal/mol
COCc1ccc(OC)cc1.O=[O+][O-]
- COCC1=CC=C(OC)[C@H]2OOO[C@@H]12: barrier 11 ± 1 kcal/mol, ΔE = -25 ± 1 kcal/mol
- COCc1ccc(OC)cc1OOO: barrier 34 ± 2 kcal/mol, ΔE = -48 ± 1 kcal/mol
COC.O=COO
- COC(OC)OO: barrier 67 ± 1 kcal/mol, ΔE = -1 ± 1 kcal/mol
- COCC(O)OO: barrier 81 ± 1 kcal/mol, ΔE = -7 ± 1 kcal/mol
- COCC=O.OO: barrier 81 ± 1 kcal/mol, ΔE = +13 ± 1 kcal/mol
COCC=O.O=COO
- COCC(O)OOC=O: barrier 37 ± 1 kcal/mol, ΔE = -15 ± 1 kcal/mol
- CO/C=C\OC(O)OO: barrier 37 ± 1 kcal/mol, ΔE = +4 ± 1 kcal/mol
COCC(F)F.O=COO
- COC(OO)OCC(F)F: barrier 68 ± 1 kcal/mol, ΔE = -1 ± 1 kcal/mol
- CO[C@H](C(F)F)[C@H](O)OO: barrier 83 ± 1 kcal/mol, ΔE = -6 ± 1 kcal/mol
- OOC(O)COCC(F)F: barrier 83 ± 1 kcal/mol, ΔE = -4 ± 1 kcal/mol
- COC(C=O)C(F)F.OO: barrier 84 ± 1 kcal/mol, ΔE = +15 ± 1 kcal/mol
COCO.O=COO
- OCOCC(O)OO: barrier 87 ± 1 kcal/mol, ΔE = -4 ± 1 kcal/mol
C#CCCOC.Oc1ccccc1
- C=C(CCOC)Oc1ccccc1: barrier 51 ± 1 kcal/mol, ΔE = -29 ± 1 kcal/mol
C=CCOC.Oc1ccccc1
- COC[C@H]1C[C@H]2C=C[C@@H]1C(O)=C2: barrier 35 ± 1 kcal/mol, ΔE = 0 ± 1 kcal/mol
- COCCCC1C=CC=CC1=O: barrier 35 ± 1 kcal/mol, ΔE = -6 ± 1 kcal/mol
- CO/C=C/CC1C=CC=C(O)C1: barrier 52 ± 1 kcal/mol, ΔE = +5 ± 1 kcal/mol
- CO/C=C/C[C@H]1C=CC=C[C@@H]1O: barrier 55 ± 1 kcal/mol, ΔE = +11 ± 1 kcal/mol
- COCCCOc1ccccc1: barrier 62 ± 1 kcal/mol, ΔE = -17 ± 1 kcal/mol
C=P.COCNC(C)=O
- C=C(NCOC)OPC: barrier 29 ± 1 kcal/mol, ΔE = -8 ± 1 kcal/mol
- COC/N=C(/C)OPC: barrier 37 ± 1 kcal/mol, ΔE = -15 ± 1 kcal/mol
- COCN(PC)C(C)=O: barrier 40 ± 1 kcal/mol, ΔE = -30 ± 1 kcal/mol
- C=C(NCOC)OCP: barrier 43 ± 1 kcal/mol, ΔE = +13 ± 1 kcal/mol
- CPCOCNC(C)=O: barrier 44 ± 1 kcal/mol, ΔE = -29 ± 1 kcal/mol
- COPCCNC(C)=O: barrier 53 ± 2 kcal/mol, ΔE = -40 ± 1 kcal/mol
C=P.COCS(C)(=O)=O
- C=S(=O)(COC)OPC: barrier 43 ± 1 kcal/mol, ΔE = +14 ± 1 kcal/mol
- COC=S(C)(=O)OPC: barrier 44 ± 1 kcal/mol, ΔE = +17 ± 1 kcal/mol
- COCS1(C)(=O)OCP1: barrier 49 ± 1 kcal/mol, ΔE = +36 ± 1 kcal/mol
- C=PO[SH](C)(=O)COC: barrier 55 ± 1 kcal/mol, ΔE = +44 ± 1 kcal/mol
- COC=S(C)(=O)OCP: barrier 59 ± 1 kcal/mol, ΔE = +39 ± 1 kcal/mol
- C=S(=O)(COC)OCP: barrier 61 ± 1 kcal/mol, ΔE = +37 ± 1 kcal/mol
- COCS(=O)(=O)CPC: barrier 76 ± 1 kcal/mol, ΔE = -26 ± 1 kcal/mol